Calculated start, saddle point and product (gas phase, no zero-point energy; ±0.03 eV)

C=C(N)[C@]12N[C@H]1N2Br → C=C(N)/C(C=N)=N\Br

14
reactant, positions in Å
C 2.0 0.3 0.0
C 0.8 0.6 -0.2
N 0.3 1.7 -0.9
C -0.3 -0.4 0.2
N -1.7 -0.1 0.3
C -1.2 -1.3 -0.4
N -0.2 -1.8 0.5
Br -0.8 -2.3 2.3
H 2.3 -0.6 0.5
H 2.8 1.0 -0.3
H 0.9 2.5 -1.0
H -0.7 1.9 -0.7
H -2.0 -0.4 1.3
H -1.5 -1.6 -1.4

14
transition state, 0.65 eV above the reactant
C 2.0 0.4 0.3
C 0.8 0.5 -0.2
N 0.3 1.6 -0.9
C -0.1 -0.6 -0.2
N -2.0 -0.1 0.2
C -1.4 -1.2 -0.5
N -0.3 -1.8 0.2
Br -0.5 -2.2 2.2
H 2.3 -0.6 0.8
H 2.8 1.2 0.3
H 0.9 2.5 -0.8
H -0.7 1.8 -0.8
H -1.8 -0.3 1.2
H -1.7 -1.6 -1.5

14
product, -1.96 eV relative to the reactant
C 2.0 -0.2 -0.3
C 0.8 0.3 0.0
N 0.5 1.7 -0.1
C -0.4 -0.5 0.2
N -2.6 -0.9 -0.8
C -1.5 -0.4 -0.8
N -0.7 -1.2 1.2
Br 0.5 -1.3 2.6
H 2.0 -1.3 -0.3
H 2.8 0.3 -0.5
H 1.4 2.3 -0.2
H -0.1 2.1 0.7
H -2.7 -1.4 0.1
H -1.2 0.2 -1.7

Bond lengths, start to saddle to product (Å; atoms in order): C4–N5 1.46, 1.96, 2.47; C6–N7 1.44, 1.52, 2.35


C[C@H]1[SiH2]CN(C)[C@]1(N)C#CN → CC1[SiH2]C[NH+](C)C1(N)C#C[NH-] ([1,5] hydrogen shift)

26
reactant, positions in Å
C -0.4 -1.9 -1.7
C 0.5 -0.9 -1.0
Si 1.5 0.3 -2.0
C 1.4 1.7 -0.8
N 0.8 1.1 0.4
C 0.4 2.0 1.4
C -0.2 0.1 0.0
N -1.3 0.7 -0.7
C -0.6 -0.6 1.2
C -1.0 -1.3 2.2
N -1.5 -2.0 3.2
H 0.2 -2.6 -2.2
H -1.0 -2.4 -0.9
H -1.1 -1.4 -2.4
H 1.3 -1.4 -0.4
H 2.9 -0.1 -2.3
H 0.8 0.7 -3.3
H 0.8 2.6 -1.1
H 2.4 2.2 -0.5
H -0.4 2.7 1.0
H 1.3 2.6 1.7
H 0.0 1.5 2.3
H -1.9 0.0 -1.0
H -1.8 1.3 -0.1
H -0.9 -1.9 4.0
H -1.8 -2.9 3.0

26
transition state, 1.96 eV above the reactant
C -0.8 -1.8 -1.9
C 0.1 -1.0 -0.9
Si 1.5 0.0 -1.6
C 1.5 1.2 -0.1
N 0.4 0.7 0.8
C -0.2 1.8 1.6
C -0.7 -0.1 0.0
N -1.4 0.9 -0.8
C -1.5 -0.8 1.1
C -0.7 -1.3 2.0
N 0.4 -1.0 2.7
H -0.2 -2.6 -2.4
H -1.6 -2.2 -1.4
H -1.2 -1.1 -2.7
H 0.6 -1.8 -0.2
H 2.8 -0.7 -1.7
H 1.2 0.8 -2.8
H 1.3 2.2 -0.4
H 2.4 1.2 0.5
H -0.6 2.6 0.9
H 0.6 2.2 2.2
H -1.0 1.4 2.2
H -2.0 0.4 -1.5
H -2.1 1.4 -0.2
H 0.7 -0.2 1.8
H 0.9 -1.9 2.8

26
product, 1.15 eV relative to the reactant
C -0.8 -1.8 -1.8
C 0.2 -1.0 -0.9
Si 1.5 0.1 -1.7
C 1.5 1.3 -0.3
N 0.6 0.8 0.7
C 0.1 1.8 1.7
C -0.6 -0.1 0.0
N -1.3 1.0 -0.7
C -1.4 -0.7 1.0
C -0.9 -1.2 2.1
N -0.5 -1.4 3.3
H -0.2 -2.6 -2.4
H -1.5 -2.3 -1.2
H -1.3 -1.2 -2.6
H 0.7 -1.7 -0.3
H 2.8 -0.6 -1.9
H 1.1 0.8 -3.0
H 1.1 2.3 -0.6
H 2.5 1.5 0.2
H -0.5 2.5 1.1
H 0.9 2.3 2.1
H -0.5 1.3 2.4
H -1.4 0.7 -1.7
H -2.3 1.0 -0.4
H 1.0 0.0 1.3
H -0.2 -2.3 3.4

Bond lengths, start to saddle to product (Å; atoms in order): N11–H25 1.01, 1.30, 2.92; N5–H25 5.02, 1.37, 1.02